Computed reactions, easiest found (gas phase, electronic energies; reactants and products apart; closed-shell steps only; from a machine-learned potential)

reactant: C[C@@H](C=O)[C@H](C)F
product: C/C=C(/C)C=O.F
barrier: 243 ± 2 kJ/mol
reaction energy: 46 ± 2 kJ/mol

reactant: C[C@@H](C=O)[C@H](C)F
product: C=CC(C)C=O.F
barrier: 251 ± 2 kJ/mol
reaction energy: 69 ± 2 kJ/mol

reactant: C[C@@H](C=O)[C@H](C)F
product: C/C(=C/O)C(C)F
barrier: 294 ± 2 kJ/mol
reaction energy: 25 ± 2 kJ/mol

reactant: C[C@@H](C=O)[C@H](C)F
product: C/C=C(/C)F.C=O
barrier: 309 ± 2 kJ/mol
reaction energy: 120 ± 2 kJ/mol

reactant: C[C@@H](C=O)[C@H](C)F
product: C=CC(C)F.C=O
barrier: 339 ± 2 kJ/mol
reaction energy: 138 ± 2 kJ/mol


reactant: Nc1ccc(/C=C/C2CO2)cc1
product: Nc1ccc(C/C=C\C=O)cc1
barrier: 201 ± 9 kJ/mol
reaction energy: -81 ± 4 kJ/mol


reactant: BrC1CC[SiH2]1.N=CC(Cl)CS
product: N=CC(Cl)CS[SiH2]CCCBr
barrier: 162 ± 3 kJ/mol
reaction energy: -168 ± 3 kJ/mol


reactant: NCC(CN)CF
product: C=C(CN)CN.F
barrier: 261 ± 2 kJ/mol
reaction energy: 48 ± 2 kJ/mol

reactant: NCC(CN)CF
product: C=C(CN)CF.N
barrier: 279 ± 2 kJ/mol
reaction energy: 58 ± 2 kJ/mol

reactant: NCC(CN)CF
product: NCCC(F)CN
barrier: 340 ± 2 kJ/mol
reaction energy: -15 ± 2 kJ/mol

reactant: NCC(CN)CF
product: C=N.NCCCF
barrier: 449 ± 2 kJ/mol
reaction energy: 91 ± 2 kJ/mol


reactant: C=CC#CC.CC(=O)O
product: C=C/C(=C\C)OC(C)=O
barrier: 148 ± 2 kJ/mol
reaction energy: -99 ± 2 kJ/mol

reactant: C=CC#CC.CC(=O)O
product: CC#CC(C)OC(C)=O
barrier: 154 ± 2 kJ/mol
reaction energy: -56 ± 2 kJ/mol

reactant: C=CC#CC.CC(=O)O
product: CC#CCCOC(C)=O
barrier: 156 ± 2 kJ/mol
reaction energy: -57 ± 2 kJ/mol

reactant: C=CC#CC.CC(=O)O
product: C=C=C(C=C)C(C)(O)O
barrier: 180 ± 2 kJ/mol
reaction energy: 22 ± 2 kJ/mol

reactant: C=CC#CC.CC(=O)O
product: CC1=C=CCOC1(C)O
barrier: 195 ± 2 kJ/mol
reaction energy: 89 ± 2 kJ/mol

reactant: C=CC#CC.CC(=O)O
product: CC1=C=CCC(C)(O)O1
barrier: 197 ± 2 kJ/mol
reaction energy: 66 ± 2 kJ/mol

reactant: C=CC#CC.CC(=O)O
product: CC=C=CCOC(C)=O
barrier: 232 ± 2 kJ/mol
reaction energy: -45 ± 2 kJ/mol


reactant: CC(C)C(CN)CCN
product: C=CC(CN)C(C)C.N
barrier: 283 ± 3 kJ/mol
reaction energy: 54 ± 3 kJ/mol

reactant: CC(C)C(CN)CCN
product: C=N.CC(C)CCCN
barrier: 442 ± 3 kJ/mol
reaction energy: 84 ± 3 kJ/mol


reactant: CC(C)CC(CN)C(C)C
product: C=N.CC(C)CCC(C)C
barrier: 430 ± 3 kJ/mol
reaction energy: 81 ± 3 kJ/mol


reactant: BC.C=Cc1ccccc1
product: CBCCc1ccccc1
barrier: -18 ± 3 kJ/mol
reaction energy: -134 ± 3 kJ/mol

reactant: BC.C=Cc1ccccc1
product: CBC/C=C1/C=CC=CC1
barrier: 106 ± 3 kJ/mol
reaction energy: -20 ± 3 kJ/mol

reactant: BC.C=Cc1ccccc1
product: C=CC1=CC(BC)C=CC1
barrier: 162 ± 3 kJ/mol
reaction energy: -6 ± 3 kJ/mol

reactant: BC.C=Cc1ccccc1
product: C=CC1=CCC=CC1BC
barrier: 164 ± 3 kJ/mol
reaction energy: -6 ± 3 kJ/mol

reactant: BC.C=Cc1ccccc1
product: C=C[C@@H]1C=C[C@@H](BC)C=C1
barrier: 167 ± 3 kJ/mol
reaction energy: 20 ± 3 kJ/mol

reactant: BC.C=Cc1ccccc1
product: CBC1C=CC=C/C1=C\C
barrier: 197 ± 3 kJ/mol
reaction energy: -17 ± 3 kJ/mol

reactant: BC.C=Cc1ccccc1
product: CBC/C=C1\C=CC=CC1
barrier: 228 ± 3 kJ/mol
reaction energy: -13 ± 3 kJ/mol

reactant: BC.C=Cc1ccccc1
product: BCC1(C=C)C=CCC=C1
barrier: 243 ± 3 kJ/mol
reaction energy: 73 ± 3 kJ/mol